Isomers by computed energy, eV (electronic energies, gas phase; best shapes found)

isomer,energy
C=C/C(=N\C(C)=O)NCO,0.00
CC/C=C(/N=C=O)NCO,0.13 ± 0.03
CC1=NC(NCO)=CCO1,0.29 ± 0.03
C=C1OC(C)=NC1NCO,0.29 ± 0.03
C=C/C(=N\C(=C)O)NCO,0.78 ± 0.03
CC1=N[C@]2(NCO)C[C@@H]2O1,0.84 ± 0.03

isomer,energy
N=CCCCOC(N)=O,0.00
N=C(CCCO)C(N)=O,0.13 ± 0.03
NC(=O)C1CCCON1,1.34 ± 0.03
NC(=O)C1CCC[NH+]1[O-],1.78 ± 0.03
C=CCC(NO)C(N)=O,1.93 ± 0.03
N=C(O)C1CCCON1,2.04 ± 0.03
NC(=O)C(=[NH2+])CCC[O-],2.67 ± 0.03

isomer,energy
C=C=C(CO)C1(C)CN=N1,0.00
CC1=NN(CC#CCO)C1,0.16 ± 0.03
CC1=NN(C/C=C2\CO2)C1,0.39 ± 0.03
CC1[CH-][N+](CC#CCO)=N1,1.35 ± 0.03
CC12CN(C=C=C1CO)N2,1.74 ± 0.03

isomer,energy
NOC1=CNCCC1,0.00
C=N/C=C(\CC)ON,0.55 ± 0.02
[NH-]OC1C=[NH+]CCC1,1.90 ± 0.09
NOC1=C[NH2+]C[CH-]C1,3.11 ± 0.02

isomer,energy
O=C=NCC=S,0.00
O=C1NCC1=S,0.34 ± 0.02
O=C1N[C@H]2S[C@@H]12,0.55 ± 0.02
OC1=NCC1=S,0.90 ± 0.02

isomer,energy
C[C@H]1[C@@H](N)OCN1OCBr,0.00
CC(C=N)N(CO)OCBr,0.49 ± 0.03
CC1CNOCN1OCBr,1.58 ± 0.03